Easiest reactions found, calculated (electronic energies, gas phase; products apart; machine-learned potential)

Reactions of C=CC(N/C=C\F)C(C)C

| product | barrier (kcal/mol) | reaction energy (kcal/mol) |
|---|---|---|
| CC(C)/C=C/CC(F)C=N | 42 ± 1 | -10 ± 1 |
| CC(C)/C=C\CC(F)C=N | 44 ± 1 | -9 ± 1 |
| CC(C)[C@@H]1[C@H](C)N1/C=C\F | 71 ± 1 | 10 ± 1 |
| CC(C)[C@@H]1C=C[C@H](F)[CH-][NH2+]1 | 87 ± 1 | 31 ± 1 |

---

Reactions of CC1NCN(C)S1

| product | barrier (kcal/mol) | reaction energy (kcal/mol) |
|---|---|---|
| C/C=N/CN(C)S | 46 ± 1 | 11 ± 1 |
| C/C=N/C[NH+](C)[S-] | 56 ± 1 | 21 ± 1 |
| C=NCNC(C)S | 64 ± 2 | 6 ± 1 |
| C[C-]1NC[NH+](C)S1 | 70 ± 1 | 65 ± 1 |
| C.CN1CN=CS1 | 89 ± 2 | 16 ± 1 |

---

Reactions of CNC1(C)C=C(C)CN1

| product | barrier (kcal/mol) | reaction energy (kcal/mol) |
|---|---|---|
| C=N.CC1=CC(C)CN1 | 51 ± 1 | 17 ± 1 |
| CC1=CC(C)=NC1.CN | 53 ± 1 | 5 ± 1 |
| C/N=C(C)/C=C(/C)CN | 59 ± 1 | 7 ± 1 |
| C.CNc1cc(C)c[nH]1 | 71 ± 1 | -3 ± 1 |
| C[C@@H]1CN[C@]2(C)[C@H]1N2C | 76 ± 1 | 11 ± 1 |

---

Reactions of C#CC(Br)(COC)CC(C)C

| product | barrier (kcal/mol) | reaction energy (kcal/mol) |
|---|---|---|
| Br.C#C/C(=C/OC)CC(C)C | 46 ± 2 | 10 ± 1 |
| C=C(C)C.C=C=C(Br)COC | 57 ± 1 | 21 ± 1 |
| COCC12CC(C)(C)C[C-]1[Br+]2 | 69 ± 1 | 31 ± 1 |
| COCC1=C(Br)CCC(C)C1 | 77 ± 1 | -39 ± 1 |
| C.C#CC(Br)(C=O)CC(C)C | 90 ± 2 | 0 ± 1 |
| C=O.CC=C=C(Br)CC(C)C | 95 ± 1 | 3 ± 1 |
| C#C.COC/C(Br)=C\C(C)C | 107 ± 1 | 26 ± 1 |

---

Reactions of C/C=N/C1=CC1N

| product | barrier (kcal/mol) | reaction energy (kcal/mol) |
|---|---|---|
| C/C=N\[C]/C=C/N | 16 ± 1 | -12 ± 1 |
| CC(N)N=C1C=C1 | 46 ± 1 | 1 ± 1 |
| CC/N=C1C=C/1N | 62 ± 1 | -6 ± 1 |
| C=C/N=C1\CC1N | 63 ± 1 | -9 ± 1 |

---

Reactions of C=CNC(C=C)SC

| product | barrier (kcal/mol) | reaction energy (kcal/mol) |
|---|---|---|
| CS/C=C/CCC=N | 36 ± 1 | -9 ± 1 |
| C=C=CSC.CC=N | 64 ± 1 | 25 ± 1 |
| C=CC(/N=C/C)SC | 65 ± 1 | -5 ± 1 |
| C/C=C/SC.C=C=N | 65 ± 1 | 18 ± 1 |
| CS[C@@H]1N=CC[C@@H]1C | 72 ± 1 | -25 ± 1 |
| C=CN1[C@H](C)[C@@H]1SC | 74 ± 2 | 9 ± 1 |

---

Reactions of NC1C=NC=C=C1Cl

| product | barrier (kcal/mol) | reaction energy (kcal/mol) |
|---|---|---|
| [NH2+]=C1C[N-]C=C=C1Cl | 27 ± 1 | -4 ± 2 |
| C#C/C(Cl)=C\N.C#N | 31 ± 1 | -10 ± 1 |
| N[C@@H]1C#CC=N[C@H]1Cl | 42 ± 1 | 11 ± 1 |
| N[C@@H]1C(Cl)=C2C=N[C@@H]21 | 50 ± 1 | 23 ± 1 |
| N=C/C=N\CC#CCl | 57 ± 1 | 1 ± 1 |

---

Reactions of C=CC(S)N/C=C/c1ccco1

| product | barrier (kcal/mol) | reaction energy (kcal/mol) |
|---|---|---|
| C=CC([S-])/[NH+]=C\Cc1ccco1 | 29 ± 1 | 25 ± 1 |
| C=CC([S-])[NH2+]/C=C/c1ccco1 | 38 ± 1 | 27 ± 1 |
| C=CC([S-])/[NH+]=C/Cc1ccco1 | 40 ± 1 | 22 ± 1 |
| C=C[C@@H]1NC[C@H](c2ccco2)S1 | 54 ± 2 | -13 ± 1 |
| C/C=C(\S)N/C=C/c1ccco1 | 64 ± 2 | -6 ± 1 |
| C=CC(S)/N=C/Cc1ccco1 | 66 ± 1 | 2 ± 1 |
| C[C@@H]1[C@H](S)N=C[C@@H]1c1ccco1 | 71 ± 1 | -19 ± 1 |
| S[C@@H]1CC[C@@H](c2ccco2)C=N1 | 73 ± 1 | -19 ± 1 |